Easiest reactions found, calculated (gas phase, no zero-point energy; reactants and products apart; closed-shell steps only)

CC(C)SCCN
1. C=CSC(C)C.N; activation energy 275 ± 2 kJ/mol; energy change 60 ± 2 kJ/mol
2. C=CC.NCCS; activation energy 306 ± 2 kJ/mol; energy change 101 ± 2 kJ/mol
3. C=N.CSC(C)C; activation energy 329 ± 9 kJ/mol; energy change 95 ± 2 kJ/mol
4. CC(C)SCC=N.[H][H]; activation energy 449 ± 2 kJ/mol; energy change 122 ± 2 kJ/mol


C[BH2-][OH+]/C=C/C(C)=O
1. CBO/C=C/C(C)=O.[H][H]; activation energy 89 ± 2 kJ/mol; energy change -91 ± 2 kJ/mol
2. BO/C=C/C(C)=O.C; activation energy 111 ± 2 kJ/mol; energy change -106 ± 2 kJ/mol
3. C=CC(C)=O.CBO; activation energy 141 ± 2 kJ/mol; energy change -173 ± 2 kJ/mol
4. C[BH2-][OH+]C1C=C(C)O1; activation energy 174 ± 2 kJ/mol; energy change 84 ± 2 kJ/mol
5. BO.C/C=C/C(C)=O; activation energy 225 ± 2 kJ/mol; energy change -136 ± 2 kJ/mol


N#CC12[CH-][S+]1N2.P/C=C(/Cl)CS
1. N#C[C@]1([C@@](Cl)(C=P)CS)CSN1; activation energy 115 ± 4 kJ/mol; energy change -73 ± 4 kJ/mol
2. P=CC(Cl)(CS)/N=C/C12[CH-][S+]1N2; activation energy 134 ± 4 kJ/mol; energy change -29 ± 4 kJ/mol
3. N=C(C1=CSN1)C(P)/C(Cl)=C/S; activation energy 148 ± 4 kJ/mol; energy change -55 ± 4 kJ/mol


COC(=S)C(C)(F)OC
1. COC(C)(F)C(=O)SC; activation energy 207 ± 3 kJ/mol; energy change -68 ± 3 kJ/mol
2. C=C(OC)C(=S)OC.F; activation energy 223 ± 3 kJ/mol; energy change 62 ± 3 kJ/mol
3. C=O.CO/C(S)=C(/C)F; activation energy 243 ± 3 kJ/mol; energy change 137 ± 3 kJ/mol
4. C=O.CO/C(S)=C(\C)F; activation energy 243 ± 3 kJ/mol; energy change 133 ± 3 kJ/mol
5. C=O.COC(C)(F)C=S; activation energy 317 ± 3 kJ/mol; energy change 105 ± 3 kJ/mol
6. CF.COC(=S)C(C)=O; activation energy 318 ± 3 kJ/mol; energy change 38 ± 3 kJ/mol
7. C=O.COC(C)(F)[C]S; activation energy 365 ± 3 kJ/mol; energy change 286 ± 3 kJ/mol